[1,4] shift of a group, calculated reaction energy and barrier (gas phase, no zero-point energy; closed-shell steps only)

reaction energy, barrier in kcal/mol
- CP1C=C2CSC1C2 → C=C1C=P2(C)SC2C1: -6.0 ± 0.6, 25.6 ± 2.1
- COP([C@@H](C)N)[C@@H](C)O → C[NH2+][C@H](C)P([O-])[C@@H](C)O: 9.6 ± 0.7, 67.1 ± 0.6
- CO/C=C(\OC)C(N)=O → CO/C=C(\[O-])C(=[NH2+])OC: 29.2 ± 0.6, 69.6 ± 0.7
- CN(C)C(=S)C(=O)Cl → C/N=C([S-])/C(Cl)=[O+]\C: 56.3 ± 0.6, 82.6 ± 0.6